Calculated reactions, lowest barriers found (gas phase, electronic energies; relative to separate molecules; products apart, ions in contact; from a machine-learned potential)

**C#CS/C(=C/C)CO**

| product | reaction energy (kcal/mol) | barrier (kcal/mol) | kind |
|---|---|---|---|
| C=CC1(CO)SC1=C | -13 ± 1 | 50 ± 1 |  |
| C=C1OC/C(=C\C)S1 | -31 ± 1 | 55 ± 1 |  |
| C/C=C1\COC[C]S1 | 14 ± 1 | 60 ± 1 |  |
| C#CSC1(CC)CO1 | 10 ± 1 | 70 ± 1 |  |
| C#C.C=CC(=S)CO | 18 ± 1 | 71 ± 1 | loss of acetylene |

* * *

**C[C@@H](F)[C@](C)(O)P**

| product | reaction energy (kcal/mol) | barrier (kcal/mol) | kind |
|---|---|---|---|
| CC(=P)C(C)F.O | 11 ± 1 | 52 ± 1 | loss of water |
| C=CC(C)(O)P.F | 17 ± 1 | 56 ± 1 | loss of hydrogen fluoride |
| C=C(O)C(C)F.P | 21 ± 1 | 64 ± 1 |  |
| C=C(P)C(C)F.O | 13 ± 1 | 70 ± 1 | loss of water |

* * *

**C[C@@H]1[C@@H](C)C1(Cl)Cl**

| product | reaction energy (kcal/mol) | barrier (kcal/mol) | kind |
|---|---|---|---|
| C/C=C(/Cl)C(C)Cl | -11 ± 1 | 51 ± 2 |  |
| CC1=C(Cl)C1C.Cl | 37 ± 1 | 72 ± 1 | loss of hydrogen chloride |
| C[C@H]1[C@H](Cl)[C@]1(C)Cl | -1 ± 1 | 94 ± 1 |  |

* * *

**C/C(C=S)=C\N.C1C[C@@H]2C[C@@H]2O1**

| product | reaction energy (kcal/mol) | barrier (kcal/mol) | kind |
|---|---|---|---|
| C/C(=C/S)[C@@H](N)[C@@H]1C[C@@H]2C[C@@H]2O1 | -11 ± 1 | 47 ± 1 | addition |
| C/C(=C/S)[C@@H](N)[C@]12C[C@H]1CCO2 | -11 ± 1 | 51 ± 1 | addition |
| CC1=CS[C@@H]2OCC[C@@H]2C[C@H]1N | -34 ± 1 | 56 ± 2 |  |

* * *

**O=C(Cl)C(=O)OC1C=N1**

| product | reaction energy (kcal/mol) | barrier (kcal/mol) | kind |
|---|---|---|---|
| O=C/C=N\C(=O)C(=O)Cl | -22 ± 1 | 40 ± 2 |  |
| O=C(Cl)OC1C=N1.[C-]#[O+] | 2 ± 1 | 44 ± 1 | loss of carbon monoxide |
| [C-]#[N+]COC(=O)C(=O)Cl | -15 ± 1 | 46 ± 1 |  |
| N#CCOC(=O)C(=O)Cl | -35 ± 1 | 51 ± 1 |  |
| N=C[C]OC(=O)C(=O)Cl | 37 ± 1 | 56 ± 1 |  |

* * *

**C#CC(=C)SN.F[C@@H]1C[C@H]1S**

| product | reaction energy (kcal/mol) | barrier (kcal/mol) | kind |
|---|---|---|---|
| CC(=C=CS[C@@H]1C[C@H]1F)SN | -27 ± 1 | 35 ± 2 | addition |
| C=C=C(CS[C@@H]1C[C@H]1F)SN | -24 ± 1 | 39 ± 1 | addition |
| CC(=C=C[C@@]1(F)C[C@H]1S)SN | -29 ± 1 | 64 ± 1 | addition |
| C=C=C(C[C@@]1(F)C[C@H]1S)SN | -27 ± 1 | 65 ± 1 | addition |
| C=C=C(C[C@@H]1[C@@H](F)[C@@H]1S)SN | -26 ± 1 | 66 ± 1 | addition |

* * *

**CPCC(C)(CP)SBr**

| product | reaction energy (kcal/mol) | barrier (kcal/mol) | kind |
|---|---|---|---|
| CPCC1(C)C[S+]1P.[Br-] | 24 ± 1 | 46 ± 1 | loss of bromide |
| CP/C=C(/C)CP.SBr | 23 ± 1 | 55 ± 1 |  |
| CPC/C(C)=C\P.SBr | 24 ± 1 | 59 ± 1 |  |
| CPCC(C)(Br)SCP | 1 ± 1 | 59 ± 1 |  |
| C=C(CP)CPC.SBr | 25 ± 1 | 61 ± 1 |  |

* * *

**C=CSCCS.CC1=CNCO1**

| product | reaction energy (kcal/mol) | barrier (kcal/mol) | kind |
|---|---|---|---|
| CC1(CCSCCS)C=NCO1 | -32 ± 1 | 31 ± 1 | addition |
| C[C@@H](SCCS)[C@]1(C)C=NCO1 | -32 ± 1 | 33 ± 1 | addition |